Calculated reactions, lowest barriers found (gas phase, no zero-point energy; relative to separate molecules; products apart, ions in contact; from a machine-learned potential, ±0.8 kcal/mol)

C=[N+]=[N-].COC(=O)/C=C/C(=O)O
1. COC(=O)[C@@H]1N=NC[C@H]1C(=O)O; barrier 6 kcal/mol   ΔE = -34 kcal/mol
2. COC(=O)/C=C/C1(O)N=NCO1; barrier 30 kcal/mol   ΔE = -6 kcal/mol
3. COC1(/C=C/C(=O)O)N=NCO1; barrier 30 kcal/mol   ΔE = -6 kcal/mol
4. C=NN1[C@@H](C(=O)O)[C@@H]1C(=O)OC; barrier 33 kcal/mol   ΔE = 0 kcal/mol


CNC.COC(=O)/C=C/c1ccc(Cl)cc1
1. COC(=O)C(Cc1ccc(Cl)cc1)N(C)C; barrier 47 kcal/mol   ΔE = -15 kcal/mol


CNC.COC(=O)/C=C/CF
1. CO/C([O-])=C/C(CF)[NH+](C)C; barrier 11 kcal/mol   ΔE = 6 kcal/mol
2. CNCC(/C=C(\O)OC)CF; barrier 60 kcal/mol   ΔE = 3 kcal/mol
3. CNCC(CF)CC(=O)OC; barrier 78 kcal/mol   ΔE = -26 kcal/mol
4. CNC(=O)/C=C/CF.COC; barrier 84 kcal/mol   ΔE = 1 kcal/mol


CNC.COC(=O)/C=C/S
1. COC(O)(/C=C/S)N(C)C; barrier 38 kcal/mol   ΔE = 5 kcal/mol
2. CNCC(S)/C=C(\O)OC; barrier 61 kcal/mol   ΔE = 0 kcal/mol
3. CO.C[NH2+]C.O=C=C=C[S-]; barrier 76 kcal/mol   ΔE = 28 kcal/mol